[R]CN(C)C=O ([1,3] shift of a group): computed barriers against R (electronic energies, gas phase; closed-shell steps only; lowest routes found; ±0.5 kcal/mol)

R = 2-oxopropyl: CC(=O)CCN(C)C=O → CO/C=N/CCC(C)=O

barrier, kcal/mol
CN(C=O)CC(F)(F)F → CO/C=N/CC(F)(F)F: 72
CN(C=O)CBr → CO/C=N/CBr: 74
CN(C=O)CCCl → CO/C=N/CCCl: 74
CN(C=O)CCl → CO/C=N/CCl: 74
CCN(C)C=O → CC/N=C/OC: 74
CCCN(C)C=O → CCC/N=C/OC: 74
CN(C=O)CF → CO/C=N/CF: 74
CN(C=O)CC(F)F → CO/C=N/CC(F)F: 74
CN(C=O)CCF → CO/C=N/CCF: 74
CN(C=O)CC=O → CO/C=N/CC=O: 74
CC(=O)CCN(C)C=O → CO/C=N/CCC(C)=O: 74
CN(C)CN(C)C=O → CO/C=N/CN(C)C: 75
CN(C=O)CS → CO/C=N/CS: 75
CN(C=O)C[SiH3] → CO/C=N/C[SiH3]: 75
COCN(C)C=O → CO/C=N/COC: 76